Calculated relative energies of isomers, kcal/mol (gas phase, electronic energies; best shapes found; machine-learned potential, ±0.6 kcal/mol)

CC1(O)CNCCO1 < C=CNCC(C)(O)O < CC(=O)CNCCO < C=C(O)CNCCO
0, 4, 8, 20

C[C@@H]1C/C(=N\O)[C@H]2CN12 ≈ CC1CC(N=O)=CCN1 < C[C@@H]1CC2=NO[C@H]2CN1 < C/C=N/C/C=C(\C)N=O < C=C(CC/N=C/C)N=O < C=C(CC/N=C\C)N=O < C=NC(C)CC(=C)N=O < CC1C=C(N=O)[CH-]C[NH2+]1
0, 0, 3, 15, 16, 19, 21, 52

O=CC(S)CCO < OCC/C=C(/O)S ≈ OCC[C@@H]1S[C@H]1O < OCCC(O)C=S < OC/C=C\C(O)S
0, 8, 8, 9, 13

CC(N)(Cl)C1=NOC1=O < CC(=O)/C(N=O)=C(/N)Cl < C[C@@]1(Cl)NC(=O)[C@@H]1N=O < CC(N)(Cl)C(=C=O)N=O
0, 2, 10, 14